Isomers, calculated energies in kcal/mol (gas phase, electronic energies; best shapes found; from a machine-learned potential)

CB1CC=C(C)N1  0.0
C=CB(C)C(C)=N  48.5 ± 0.5
CB/C=C/C(C)=N  49.7 ± 0.5
CB1CC(=N)C1C  51.9 ± 0.5
CB1CC1C(C)=N  60.3 ± 0.5
C=BC/C=C(/C)N  69.7 ± 0.5

FC(=S)CC(Cl)CBr  0.0
CC(Cl)(CBr)C(F)=S  0.2 ± 0.6
C=C(Cl)C(F)(S)CBr  9.5 ± 0.6
F[C@@]1(S)C[C@@]1(Cl)CBr  18.9 ± 0.6

C=C(N)C(=N)/C=N/Br  0.0
C=C(N)/C(C=N)=N\Br  3.0 ± 0.6
C=C(N)[C@@]12N[C@@H]1N2Br  50.2 ± 0.6

C/C(S)=C(S)\C(C)=C(\F)Cl  0.0
C/C(=C(\F)Cl)[C@@]1(S)S[C@@H]1C  0.7 ± 0.7
CC1=C([C@@H](C)S)S[C@]1(F)Cl  1.1 ± 0.7
C/C(C(=S)C(C)S)=C(\F)Cl  2.8 ± 0.7
C/C(=C1\S[C@@]1(C)S)[C@@H](F)Cl  2.9 ± 0.7

CCC[C@@H]1SC[C@H]1C  0.0
CCC/C=C(/C)CS  3.0 ± 0.6
CC(CS)C1CCC1  8.7 ± 0.6

C[C@@H]1OC[C@@](C)(N)O1  0.0
CC1(N)COCCO1  7.7 ± 0.6
C=COCC(C)(N)O  16.0 ± 0.6

C[C@@H]1CC=N[C@H](O)C1=S  0.0
CC(CC=N)C(=S)C=O  10.0 ± 0.7
C[C@@H]1C=CN2[C@H](O)[C@]12S  24.3 ± 0.6

CCC1=CO[C@@H](CP)C[C@@H]1S  0.0
CC[C@@]12CO[C@@H](CP)C[C@@H]1S2  1.2 ± 0.8
CC[C@@H]1[C@@H]2C[C@H](CP)O[C@H]1S2  7.0 ± 0.8
CC[C@H](C=O)[C@@H](S)/C=C/CP  11.2 ± 0.8

CPC(C)C=N  0.0
CCPCC=N  1.6 ± 0.4
C[C@@H]1PC[C@@H]1N  3.5 ± 0.4
C[C@@H]1P[C@@H]1CN  8.0 ± 0.4

CO[C@@]1(C)NO[C@H](CCl)C1=O  0.0
COC1(C)NOC(CCl)=C1O  8.7 ± 0.8
COC(C)([NH+]=O)/C([O-])=C/CCl  45.4 ± 2.2